Isomers by computed energy, kJ/mol (gas phase, electronic energies; best shapes found; from a machine-learned potential, ±9 kJ/mol)

CC#CC(=S)C=O < CC(=O)C#CC=S < CC1=C=C([S-])C=[O+]1
0, 4, 150